Loss of hydrogen bromide, calculated barrier (gas phase, no zero-point energy; closed-shell steps only; ±0.7 kcal/mol)

barrier in kcal/mol
- C[C@@H]([C@H](N)O)[C@H](Br)ON → Br.C/C(=C\ON)C(N)O: 32
- CC1(Br)CCOCOC1=O → Br.CC1=CCOCOC1=O: 60
- CC(P)CBr → Br.C=C(C)P: 58
- C=C(Br)C(C)C(F)=C1CC1 → Br.C#CC(C)C(F)=C1CC1: 67
- N[C@@H]1CN[C@@H]1Br → Br.NC1C=NC1: 23
- O=C1C(Br)CCNN1Br → Br.O=C1C=CCNN1Br: 58